Computed reactions, easiest found (gas phase, electronic energies; reactants and products apart; closed-shell steps only; from a machine-learned potential)

C/C=C\SCO.O/C=C(/O)NS
1. CC[C@H](SCO)[C@@](O)(C=O)NS; activation energy 20.0 ± 0.8 kcal/mol   ΔE -37.9 ± 0.8 kcal/mol  (addition)
2. CC[C@H](SCO)[C@@H](O)/C(O)=N/S; activation energy 22.4 ± 0.8 kcal/mol   ΔE -38.0 ± 0.8 kcal/mol  (addition)
3. CCC(O/C=C(/O)NS)SCO; activation energy 44.6 ± 0.9 kcal/mol   ΔE -15.4 ± 0.8 kcal/mol  (addition)

CN(N)C[SiH3].N=CCCCl
1. CN(N)C[SiH2]/N=C/CCCl.[H][H]; activation energy 47.8 ± 0.7 kcal/mol   ΔE -2.2 ± 0.7 kcal/mol

CC(N)OC(=O)/C=C/N
1. CC=N.N/C=C/C(=O)O; activation energy 25.4 ± 0.6 kcal/mol   ΔE +17.8 ± 0.6 kcal/mol
2. C[C@H]1N[C@H](CN)C(=O)O1; activation energy 79.5 ± 0.6 kcal/mol   ΔE +1.7 ± 0.6 kcal/mol

CCOCOC1(C)OCO1
1. C=O.CCOCOC(C)=O; activation energy 29.5 ± 0.4 kcal/mol   ΔE -8.2 ± 0.4 kcal/mol  (retro-[2+2] cycloaddition)
2. C=C1OCO1.CCOCO; activation energy 73.0 ± 0.4 kcal/mol   ΔE +27.8 ± 0.4 kcal/mol
3. CC[C@@H]1O[C@](C)(OCO)O1; activation energy 112.6 ± 2.0 kcal/mol   ΔE -15.7 ± 0.4 kcal/mol

C/C=C/OC[SiH3]
1. CC1COC[SiH2]1; activation energy 99.4 ± 0.4 kcal/mol   ΔE -18.1 ± 0.4 kcal/mol

C=C(N)[C@H]1C[C@H]1C
1. C=CC/C=C(\C)N; activation energy 38.9 ± 0.5 kcal/mol   ΔE -3.7 ± 0.5 kcal/mol
2. CC(=N)[C@H]1C[C@H]1C; activation energy 62.1 ± 0.5 kcal/mol   ΔE -4.5 ± 0.5 kcal/mol  ([1,3] hydrogen shift)
3. C[C@@H]1[C@H]2[C@@H]1[C@]2(C)N; activation energy 70.5 ± 0.5 kcal/mol   ΔE +25.6 ± 0.5 kcal/mol
4. C=C(N)C(=C)CC; activation energy 74.6 ± 2.1 kcal/mol   ΔE -7.7 ± 0.5 kcal/mol
5. [CH-]=C([NH3+])[C@H]1C[C@H]1C; activation energy 76.4 ± 0.5 kcal/mol   ΔE +70.8 ± 0.5 kcal/mol  ([1,3] hydrogen shift)
6. C=CC(C)C(=C)N; activation energy 77.5 ± 0.5 kcal/mol   ΔE -5.1 ± 0.5 kcal/mol